Computed reactions, easiest found (gas phase, no zero-point energy; relative to separate molecules; closed-shell steps only)

product, barrier, reaction energy (kcal/mol)

From BN1CCCC1.NC1CCSS1
CCC(N)SSBN1CCCC1	67.7 ± 2.2	-33.6 ± 0.8